Calculated start, saddle point and product (gas phase, electronic energies; ±6 kJ/mol)

C[C@@]1(NS)CC[C@H]1[SiH3] → C/C(=C/[SiH3])NS.C=C (retro-[2+2] cycloaddition)

21
reactant, positions in Å
C 0.6 -0.2 -1.6
C -0.2 -0.5 -0.4
N -1.5 -0.9 -0.8
S -2.6 -1.5 0.3
C 0.6 -1.3 0.6
C 1.0 -0.0 1.3
C -0.2 0.7 0.7
Si -0.1 2.5 0.1
H 1.6 0.2 -1.4
H 0.7 -1.1 -2.2
H 0.1 0.6 -2.2
H -1.5 -1.5 -1.6
H -2.1 -2.6 0.7
H 1.4 -1.9 0.2
H -0.0 -1.9 1.3
H 1.0 -0.0 2.4
H 2.0 0.4 1.0
H -1.1 0.5 1.3
H 1.3 2.7 -0.5
H -1.1 2.8 -0.8
H -0.2 3.3 1.3

21
transition state, 282 kJ/mol above the reactant
C 0.9 -0.2 -1.6
C -0.0 -0.1 -0.4
N -1.4 -0.4 -0.8
S -2.6 -0.6 0.4
C 0.6 -1.4 0.7
C 1.9 -1.4 1.0
C 0.1 1.2 0.4
Si -1.1 2.6 0.5
H 1.9 0.0 -1.3
H 0.8 -1.2 -2.0
H 0.5 0.5 -2.4
H -1.4 -1.0 -1.5
H -2.2 -1.9 0.9
H 0.2 -2.2 0.1
H -0.1 -1.3 1.6
H 2.4 -0.8 1.8
H 2.7 -1.8 0.2
H 1.1 1.3 0.8
H -0.9 3.3 1.7
H -0.8 3.5 -0.6
H -2.5 2.2 0.4

21
product, 63 kJ/mol relative to the reactant
C 1.3 0.1 -2.1
C 0.2 0.6 -1.2
N -0.9 -0.3 -1.3
S -2.3 -0.2 -0.3
C -0.0 -2.3 2.1
C 0.8 -1.9 1.1
C 0.3 1.7 -0.4
Si -0.9 2.5 0.7
H 2.1 0.8 -2.0
H 1.6 -0.9 -1.8
H 1.0 0.1 -3.1
H -0.8 -1.1 -1.8
H -1.8 -0.8 0.8
H -0.3 -3.4 2.2
H -0.4 -1.6 2.8
H 1.1 -0.9 1.1
H 1.3 -2.6 0.4
H 1.2 2.2 -0.5
H -1.2 1.7 1.9
H -0.2 3.7 1.2
H -2.2 3.0 0.1

Bond lengths, start to saddle to product (Å; atoms in order): C2–C5 1.55, 1.79, 4.38; C6–C7 1.56, 3.18, 3.94